Calculated reactions, lowest barriers found (gas phase, electronic energies; relative to separate molecules; ±0.03 eV)

CS.N#C/C=C\C(=O)O

| product | barrier (eV) | reaction energy (eV) | kind |
|---|---|---|---|
| CSC(C#N)CC(=O)O | 1.87 | -1.05 | addition |
| CSC(=N)/C=C\C(=O)O | 2.27 | -0.41 | addition |
| N#CC(C=C(O)O)CS | 2.47 | -0.10 | addition |


CS.CS/C=C/C#N

| product | barrier (eV) | reaction energy (eV) | kind |
|---|---|---|---|
| CSC(C=C=N)SC | 1.93 | +0.21 | addition |
| CS/C=C/C(=N)SC | 2.14 | -0.43 | addition |
| CSC(C#N)[CH-][SH+]C | 2.29 | +1.43 | addition |
| CSC(CC#N)SC | 2.87 | -0.89 | addition |